[1,4] shift of a group, calculated barrier and reaction energy (gas phase, no zero-point energy; closed-shell steps only)

(barrier, reaction energy; kcal/mol)
CC(OF)C1(C)SS1 | CC([O-])C1(C)S[S+]1F | 29.9 ± 2.1 | 0.4 ± 2.1
N#CP1ON2CSC21 | N#CP([O-])C1N2C[S+]12 | 29.0 ± 0.6 | 8.2 ± 0.6
CC/C(=C\F)N(C)CC | [CH2-]/[N+](C)=C(/CC)C(C)F | 76.3 ± 0.7 | 25.4 ± 0.6
O[C@H]1C(S)=C[C@H]1Cl | OC1[CH-]C=C1[SH+]Cl | 39.7 ± 0.6 | 38.1 ± 0.5